[1,3] shift of a group: 19 computed examples (gas phase, no zero-point energy; closed-shell steps only)

reaction energy in kcal/mol
C/C(S)=C(/NN)NCl>>CC(S)(Cl)C(=N)NN  -35.4 ± 0.6
CC/C=C\OCl>>CCC(Cl)C=O  -52.2 ± 0.4
PC=C=C1NN1>>N=C1N/C1=C/P  -31.4 ± 0.4
C=NC(=O)SN=O>>C=NC(=O)ON=S  4.9 ± 0.5
N=COC#CN=S>>N=CC(=C=O)N=S  -43.0 ± 2.1
CC(=S)ON>>CC(=O)SN  -38.5 ± 0.3
CC(=O)CP(O)O>>C=C(C)OP(O)O  0.7 ± 0.5
CC(F)(F)OC1=CC=C=N1>>[C-]#[N+]C1(OC(C)(F)F)C=C1  -8.4 ± 2.1
FC(CS)N=S>>F/C=N\SCS  -19.3 ± 2.0
CP[C@H](C)C(=O)[C@H](C)F>>C/C=C(\OPC)C(C)F  4.7 ± 0.6
C=C(CC)OC#CCC>>C=C(CC)C(=C=O)CC  -38.3 ± 0.4
C1=CSNC1>>S=CC1CN1  14.1 ± 0.3
CCOC(=N)OCCl>>CCOC(=O)NCCl  -26.6 ± 0.6
O=C=C(Br)C(F)=C=C=S>>O=C=C(Br)C#CC(F)=S  2.7 ± 0.6
CS/C(CO)=N/CO>>CN(CO)C(=S)CO  -9.7 ± 0.6
CCOC(=N)OCCl>>CCNC(=O)OCCl  -22.4 ± 0.6
C#CC(C)(O)CN>>CC(=C=CO)CN  1.6 ± 0.5
CCC1(C)C=NC(=O)S1>>CC/C(C)=C/N1SC1=O  45.2 ± 0.6
C=C=NC1=N[C@H](O)[C@@H](C)C1>>C=C=N[C@@]1(/N=C\O)C[C@@H]1C  19.9 ± 0.7